Calculated relative energies of isomers, kcal/mol (gas phase, no zero-point energy; best shapes found; machine-learned potential, ±0.6 kcal/mol)

O=C1CCCN1  0.0
CCCN=C=O  10.6
OC1=NCCC1  11.6
CC/C=N/C=O  26.5
CC1CN=C1O  34.3
CCCOC#N  35.5
CC1CN1C=O  38.4
CCC1N=C1O  53.4

---

O=C=NCc1cccs1  0.0
OC1=NCc2sccc21  1.1
O=C1N=C[C@H]2SC=C[C@@H]12  11.1
C=C1SC=CC1OC#N  43.1
C=C=CC(=S)CN=C=O  46.3
O=C=NCC=C=CC=S  47.5
O[C]/N=C\c1cccs1  47.6
C1=C[C@]23CN=C2O[C@H]1S3  71.1

---

C[C@H]1SCN(C)[C@@H]1Cl  0.0
C/C=C(\Cl)N(C)CS  14.5
CC/C(Cl)=[N+](/C)C[S-]  34.2
CC/C(Cl)=[N+](\C)C[S-]  36.6
C/C=C(\Cl)[NH+](C)C[S-]  41.5

---

CNC1=CC/C1=N/O  0.0
C/N=C1/CC/C1=N/O  0.1
C=CC(=C=NO)NC  13.6
CNC1=CCC1N=O  18.0
CNC1=CC=C1NO  50.1